Easiest reactions found, calculated (gas phase, electronic energies; relative to separate molecules; ±4 kJ/mol)

# C1=NC2CN2N1.Cc1ccc[nH]1

| product | barrier (kJ/mol) | reaction energy (kJ/mol) | kind |
|---|---|---|---|
| Cc1cccn1[C@@H]1N[C@H]2CN2N1 | 146 | -23 | addition |
| C[C@@H]1NC=C[C@H]1[C@H]1N=C2CN2N1 | 333 | 153 | addition |